Calculated reactions (electronic energies, gas phase; relative to separate molecules; closed-shell steps only; ±3 kJ/mol)

C=COC(/C=C/C(C)=O)CF
- CC(=O)C(/C=C\CF)CC=O: Ea = 152 kJ/mol
- CC(=O)/C=C/C=C/F.CC=O: Ea = 197 kJ/mol
- CC(=O)C1C=C(CF)OCC1: Ea = 265 kJ/mol
- C=CO.CC(=O)/C=C/C=C/F: Ea = 313 kJ/mol
C=COC(/C=C\Cc1ccccc1)C(=O)O
- O=CCC(/C=C/C(=O)O)Cc1ccccc1: Ea = 137 kJ/mol
FCC(F)CBr.O=C=CP1OS1
- O=C(F)[C@@H](C[C@@H](Br)CF)P1OS1: Ea = 236 kJ/mol
- O=C(CP1OS1)[C@@H](Br)[C@@H](F)CF: Ea = 302 kJ/mol
CCC(S)(SC)C(=O)O
- CCC(=S)C(=O)O.CS: Ea = 151 kJ/mol
- CCC1(SC)SC1=O.O: Ea = 199 kJ/mol
- C=S.CCC(S)=C(O)O: Ea = 224 kJ/mol
- CC.CSC(=S)C(=O)O: Ea = 333 kJ/mol
- CCC(=S)SC.O=CO: Ea = 373 kJ/mol